Isomers by computed energy, kcal/mol (gas phase, no zero-point energy; best shapes found; machine-learned potential, ±0.5 kcal/mol)

| isomer | energy |
|---|---|
| C=CCC(=O)SC | 0.0 |
| COC1C=CCS1 | 11.3 |
| C=CCC(=S)OC | 13.9 |
| CO[C@]12C[C@H]1CS2 | 37.8 |